[1,5] hydrogen shift, calculated barrier (electronic energies, gas phase; closed-shell steps only; machine-learned potential, ±0.6 kcal/mol)

barrier in kcal/mol
CCO/C(O)=N/C=O>>CCOC(=O)/N=C\O  2
C/C(S)=C(\S)C=S>>CC(=S)/C(S)=C\S  5
C/C=C/C=C(/N)S>>CC/C=C\C(N)=S  22
C[C@@H]1CN[C@@H]2C=CN=C12>>C[C@@H]1CNC2=CC=N[C@@H]21  23
CCC(=O)C1=CCC=N1>>CCC(=O)C1=NCC=C1  27
C[C@@H]1CN[C@@H]2C=CN=C12>>CC1CNC2=C1N=CC2  31
CCC(C)(S)NC=N>>CCC(C)([S-])NC=[NH2+]  33
CC(=C/N)/C(S)=C\O>>C/C(C=N)=C(\S)CO  35
OOC1=CCCCC=C1F>>OOC1=C(F)CCCC=C1  39
C=N/C(=C/C)N=C(C)C>>C=C/C(N=C)=N\C(C)C  40
C/C(=N\C(Br)=C\F)NN>>C=C(/N=C(/Br)CF)NN  42
CC(=O)C#C/C=C\N>>CC(=O)C=C=CC=N  44
C/C=C/C=C(/N)S>>CC/C=C/C(N)=S  45
C=C/C(BC)=N\CNCC>>CBC(=C\C)/N=C/NCC  55
C=C=C=C(CO)OCC>>CC#C/C(=C/O)OCC  56
C/C=C/C=C(/N)S>>CC/C=C\C(=N)S  66
C=C(CC)/C(=C\C)C(=O)Br>>C=C/C(C(=C)CC)=C(\O)Br  70
NC1=CC(=O)C(=C=S)C1>>NC1=CC(=C=S)C(O)=C1  112